Loss of hydrogen chloride, calculated barrier (gas phase, no zero-point energy; closed-shell steps only; from a machine-learned potential, ±2 kJ/mol)

barrier in kJ/mol
- NCCS(=O)(=O)Cl → Cl.O=S1(=O)CCN1: 209
- CC[C@@H](C(O)O)[C@H](F)Cl → CC/C(=C/F)C(O)O.Cl: 242
- CC(=O)OC(=[NH2+])CCCl → C=CC(=[NH2+])OC(C)=O.Cl: 248
- C[C@@H](S)[C@](C)(F)Cl → CC(C)(F)C=S.Cl: 273
- C[C@@H](Cl)[C@@H]1CCCSN1 → C/C=C1/CCCSN1.Cl: 267
- CC(CO)C(=O)Cl → CC(=C=O)CO.Cl: 163
- OPC(S)(Cl)CCS → Cl.OPC(=S)CCS: 149
- N[C@@]1(Cl)CC[C@@H]1C=O → Cl.N=C1CCC1C=O: 101
- C/C(O)=C(\C)OCl → CC(=O)C(C)=O.Cl: 1
- O=P(O)(O)CCCl → C=CP(=O)(O)O.Cl: 261